Easiest calculated reactions found for O=C/C=C\Br, by partner (gas phase, no zero-point energy; relative to separate molecules; closed-shell steps only; ±0.7 kcal/mol)

| partner | products | barrier (kcal/mol) | reaction energy (kcal/mol) |
|---|---|---|---|
| formic acid | O=COC(O)/C=C\Br | 14.2 | -10.0 |
| phosphaethene | BrC1C=COCP1 | 15.0 | -32.3 |
| 1-methoxybutadiene | CO[C@@H]1C=CC[C@H](Br)[C@@H]1C=O | 16.3 | -38.6 |
| cyclopentadiene | O=C[C@@H]1[C@H](Br)[C@@H]2C=C[C@H]1C2 | 16.4 | -28.4 |
| N,N-dimethylvinylamine | C[N+](C)=CCC(Br)/C=C\[O-] | 18.9 | -0.5 |
| furan | O=C[C@@H]1[C@H](Br)[C@@H]2C=C[C@H]1O2 | 21.0 | -12.2 |
| imidazole | O=C[C@@H]1[C@H](Br)[C@@H]2C=N[C@H]1N2 | 25.5 | -4.3 |
| ethanol | CCOC(O)/C=C\Br | 32.5 | -11.3 |
| methanethiol | CSC(O)/C=C\Br | 34.3 | -13.2 |
| pyridine | Br[C@@H]1C=CO[C@H]2C=CC=N[C@@H]12 | 37.4 | -0.9 |
| trimethylphosphine | CP(C)CC(Br)/C=C\O | 55.1 | -17.6 |